Calculated reactions (electronic energies, gas phase; relative to separate molecules; closed-shell steps only; from a machine-learned potential)

CCOCCO
→ C=C.OCCO: barrier 300 ± 1 kJ/mol  (loss of ethylene)
→ C=CO.CCO: barrier 322 ± 1 kJ/mol  (loss of ethanol)
→ C=COCC.O: barrier 323 ± 1 kJ/mol  (loss of water)
→ C.C1COCO1: barrier 395 ± 1 kJ/mol  (loss of methane)
→ CCOCC=O.[H][H]: barrier 407 ± 1 kJ/mol  (loss of hydrogen)
→ CC1CCO1.O: barrier 428 ± 8 kJ/mol  (loss of water)
→ C=O.CCOC: barrier 443 ± 1 kJ/mol  (loss of formaldehyde)
CC(C)[SiH2]O.NCC(F)C=O
→ CC(C)[Si@@H](O)OC[C@H](F)CN: barrier 98 ± 3 kJ/mol  (addition)
→ CC(C)[SiH2]OC=O.NCCF: barrier 309 ± 3 kJ/mol
ClC1=CCNN1.OCONCF
→ ClC1=[NH+][N-]CC1.OCONCF: barrier 133 ± 4 kJ/mol
→ C=O.ClC1=NNCC1.ONCF: barrier 148 ± 4 kJ/mol  (loss of formaldehyde)
→ C=O.[O-][NH+](CF)C1CNNC1Cl: barrier 207 ± 4 kJ/mol
C=CC12[CH-][S+]1O2.CC#C/N=C/P
→ CC1=C=N[C@@H](P)[C@H](C23[CH-][S+]2O3)C1: barrier 81 ± 4 kJ/mol  ([4+2] cycloaddition)
→ CC1=C=N[C@@H](P)C[C@@H]1C12[CH-][S+]1O2: barrier 83 ± 4 kJ/mol  ([4+2] cycloaddition)
→ CC#C/N=C/PC/C=C1\CSO1: barrier 122 ± 9 kJ/mol
NC(CO)NCO
→ C=O.NC(N)CO: barrier 186 ± 2 kJ/mol  (loss of formaldehyde)
→ N.OC/C=N/CO: barrier 236 ± 2 kJ/mol  (loss of ammonia)
→ C=NC(N)CO.O: barrier 242 ± 2 kJ/mol  (loss of water)
→ N=CCO.NCO: barrier 244 ± 2 kJ/mol
→ N.OC/C=N\CO: barrier 288 ± 2 kJ/mol  (loss of ammonia)
→ C=C(N)NCO.O: barrier 325 ± 2 kJ/mol  (loss of water)
→ NC(C=O)NCO.[H][H]: barrier 367 ± 2 kJ/mol  (loss of hydrogen)
CCC(=O)[C@@]1(C)[C@H](C)CN1N
→ CC/C(O)=C(\C)C(C)CN=N: barrier 158 ± 3 kJ/mol
→ CC/C(O)=C(/C)C(C)CN=N: barrier 179 ± 3 kJ/mol
C[C@@H](S)[C@H]1C(Cl)=CSS[C@@H]1C
→ C/C=C(/C(Cl)=C\[SH]=S)C(C)S: barrier 231 ± 3 kJ/mol
→ C=CS.CC1C=C(Cl)CSS1: barrier 244 ± 3 kJ/mol
CN(N)C1C=CC(=O)C1
→ C[N+](=N)C1CC=C([O-])C1: barrier 249 ± 9 kJ/mol  ([1,4] hydrogen shift)
→ C/N=C1/C=CC(=O)C1.N: barrier 264 ± 3 kJ/mol  (loss of ammonia)
→ C/N=C1\C=CC(=O)C1.N: barrier 272 ± 3 kJ/mol  (loss of ammonia)
→ CN(N)C1C=C=C(O)C1: barrier 339 ± 3 kJ/mol  ([1,3] hydrogen shift)
→ C=CC(C=C=O)N(C)N: barrier 350 ± 3 kJ/mol